Easiest reactions found, calculated (electronic energies, gas phase; reactants and products apart; closed-shell steps only)

{"reactant": "C=C(OC)SC(C)=N", "reactions_kcal_mol": [{"product": "CC#N.COC(C)=S", "barrier": 24.2, "reaction_energy": -9.8, "error": 0.6}, {"product": "COC(=S)CC(C)=N", "barrier": 57.5, "reaction_energy": -13.2, "error": 0.6, "type": "[1,3] shift of a group"}, {"product": "C=C=N.COC(C)=S", "barrier": 57.9, "reaction_energy": 18.1, "error": 0.6}, {"product": "C#CSC(C)=N.CO", "barrier": 81.0, "reaction_energy": 33.4, "error": 0.6, "type": "loss of methanol"}]}

{"reactant": "C/C=C(\\O)NCC=O", "reactions_kcal_mol": [{"product": "CC=C=O.NCC=O", "barrier": 41.1, "reaction_energy": 17.5, "error": 0.6}]}

{"reactant": "C=C[C@H](C)[C@H](C#CC)CN", "reactions_kcal_mol": [{"product": "C=CC(C)C=C=CC.C=N", "barrier": 51.7, "reaction_energy": 24.9, "error": 0.7}]}

{"reactant": "CCC(S)(S)C(F)C#CO", "reactions_kcal_mol": [{"product": "CCC(=S)S.OC=C=CF", "barrier": 43.8, "reaction_energy": 7.7, "error": 0.7}, {"product": "CC[C@]1(S)SC(O)=C[C@@H]1F", "barrier": 46.2, "reaction_energy": -44.5, "error": 2.1}, {"product": "CCC(=S)C(F)C#CO.S", "barrier": 48.3, "reaction_energy": 17.6, "error": 0.7, "type": "loss of hydrogen sulfide"}, {"product": "CCC(S)(S)C=C=C=O.F", "barrier": 49.2, "reaction_energy": -6.2, "error": 0.7, "type": "loss of hydrogen fluoride"}, {"product": "CC[C@]1(S)SC(O)=C[C@H]1F", "barrier": 54.8, "reaction_energy": -44.0, "error": 0.7}, {"product": "CCC(S)(S)C(F)C=C=O", "barrier": 63.4, "reaction_energy": -33.3, "error": 0.7}, {"product": "CC.OC#CC(F)C(=S)S", "barrier": 77.9, "reaction_energy": 16.9, "error": 0.7, "type": "loss of ethane"}]}

{"reactant": "NNC[C@@]1(N)[C@H]2C[C@H]21", "reactions_kcal_mol": [{"product": "N.N=C[C@@]1(N)[C@H]2C[C@H]21", "barrier": 70.5, "reaction_energy": -12.3, "error": 2.1, "type": "loss of ammonia"}]}

{"reactant": "C=C(C)C1=CCC(C)=N1", "reactions_kcal_mol": [{"product": "C=C(C)C1=NC(C)C=C1", "barrier": 30.1, "reaction_energy": 1.5, "error": 0.6, "type": "[1,5] hydrogen shift"}, {"product": "C=C(C)C1=NC(C)=CC1", "barrier": 32.9, "reaction_energy": -0.3, "error": 0.6, "type": "[1,5] hydrogen shift"}, {"product": "CC1=NC2=C(C)CC2C1", "barrier": 52.0, "reaction_energy": 26.1, "error": 0.6, "type": "ring closure (ring of 4)"}, {"product": "C=C1CCC(C(=C)C)=N1", "barrier": 78.4, "reaction_energy": 1.8, "error": 0.7, "type": "[1,5] hydrogen shift"}]}

{"reactant": "C=C1OCNC[SiH2]1", "reactions_kcal_mol": [{"product": "C=NC[SiH2]C(C)=O", "barrier": 39.9, "reaction_energy": -0.6, "error": 0.5}, {"product": "O=C1CCNC[SiH2]1", "barrier": 41.1, "reaction_energy": -11.7, "error": 0.5, "type": "[1,3] shift of a group"}, {"product": "C#C[SiH2]CNCO", "barrier": 73.1, "reaction_energy": 15.4, "error": 0.5}]}

{"reactant": "OCCNCF.S=C=C=C1BC1", "reactions_kcal_mol": [{"product": "OCC[NH+](CF)C(=C=S)C1=[BH-]C1", "barrier": 20.6, "reaction_energy": 9.9, "error": 2.2, "type": "addition"}, {"product": "FCNCCO/C(C=S)=C1/BC1", "barrier": 53.0, "reaction_energy": -31.8, "error": 2.2, "type": "addition"}]}